Easiest calculated reactions found for COC(=O)/C=C/S, by partner (gas phase, no zero-point energy; relative to separate molecules; products in contact; from a machine-learned potential, ±3 kJ/mol)

| partner | products | barrier (kJ/mol) | reaction energy (kJ/mol) |
|---|---|---|---|
| N,N-dimethylvinylamine | CC=[N+](C)C.COC(=O)/C=C/[S-] | 36 | 9 |
| hydrogen cyanide | COC(=O)C(C=N)C=S | 108 | -14 |
| imidazole | COC(=O)[C@H](C=S)[C@H]1CN=CN1 | 111 | -2 |
| methylamine | CNC(S)CC(=O)OC | 146 | -76 |
| dimethylamine | COC(O)(/C=C/S)N(C)C | 158 | 21 |
| methanethiol | COC(=O)CC(S)SC | 189 | -84 |